[R]C1=CC(=O)NC1=O with hydrogen fluoride (addition): computed barriers against R (gas phase, electronic energies; relative to separate molecules; lowest routes found; machine-learned potential, ±3 kJ/mol)

R = cyanomethyl: F.N#CCC1=CC(=O)NC1=O → N#CCC1=CC(O)(F)NC1=O

R,barrier relative to R = H / kJ/mol,reaction energy / kJ/mol
H,0,12
isopropyl,0,13
methoxycarbonyl,0,9
trifluoromethyl,2,8
cyclopropyl,5,18
vinyl,6,18
isopropenyl,11,18
cyanomethyl,14,8
trifluoromethoxy,20,16
(R = H: 140 kJ/mol)